Isomers by computed energy, kcal/mol (gas phase, electronic energies; best shapes found; machine-learned potential, ±0.6 kcal/mol)

O[C@H]1CC[C@H](O)C1S  0.0
CC[C@H](O)[C@H](S)C=O  6.5
O=CCCC(O)CS  6.7